Loss of fluoromethane, calculated barrier and reaction energy (gas phase, electronic energies; products apart; closed-shell steps only; ±0.6 kcal/mol)

(barrier, reaction energy; kcal/mol)
CC(C)=NNC(F)CF>>CC(C)=N/N=C\F.CF  106  21
CCC(F)(F)CS>>C=C(F)CS.CF  116  38
C[O+]([SiH2]Cl)[B-](F)(F)F>>CF.FB(F)O[SiH2]Cl  60  13
C[C@@H](N)[C@H](F)[SiH3]>>CF.N/C=C\[SiH3]  103  17